Calculated reaction energies (electronic energies, gas phase; relative to separate molecules; products apart, ions in contact; closed-shell steps only; from a machine-learned potential, ±0.7 kcal/mol)

CC(Cl)=C=C=O.OC1=CNC1Br
  C/C(Cl)=C/C(=O)[C@@H]1N[C@@H](Br)C1=O   energy change -57.6 kcal/mol
  CC(Cl)=C=C(O)[C@@]1(O)C=N[C@H]1Br   energy change -23.0 kcal/mol
  C[C@@](Cl)(C=C=O)[C@H]1NC(Br)=C1O   energy change -38.8 kcal/mol

CNC1(/C=C/Br)CC1
  BrCC=C1CC1.C=N   energy change 26.2 kcal/mol
  Br.C#CC1(NC)CC1   energy change 30.7 kcal/mol
  CN1C(CBr)C12CC2   energy change 14.5 kcal/mol
  BrC1CNC2(CC2)C1   energy change -18.8 kcal/mol

CCNC1=C(C)C=CC1(O)Cl
  CCNC1=C(O)C(Cl)C=C1C   energy change -1.0 kcal/mol
  C=C.C[C@@H]1C=C[C@@](O)(Cl)C1=N   energy change 17.2 kcal/mol
  CCNC1=C(Cl)C(O)C=C1C   energy change 1.9 kcal/mol
  CCN[C@@H]1C(C)=C[C@H]2O[C@@]12Cl   energy change 17.1 kcal/mol
  C=C/C(C)=C(/NCC)C(=O)Cl   energy change 1.6 kcal/mol

CC1=NC(C)(O)CP1O
  CC(=N)P(O)CC(C)=O   energy change 7.6 kcal/mol
  CC(=O)/N=C(/C)P(C)O   energy change 4.4 kcal/mol
  C[C@@]12N[C@](C)(O)CP1O2   energy change 20.3 kcal/mol
  C=C1CP(O)C(C)=N1.O   energy change 18.1 kcal/mol
  C=C1N=C(C)CP1O.O   energy change 16.4 kcal/mol
  C.CC1=NC(=O)CP1O   energy change 8.9 kcal/mol

CC(C=N)C=S.N=C=C=COO
  C[C@@H](C=S)[C@H](N)OOC=C=C=N   energy change -21.0 kcal/mol

CS[C@@]1(Br)N[C@@](N)(S)O1
  CSC(=O)/[NH+]=C(/N)S.[Br-]   energy change -38.3 kcal/mol
  CSC(=O)/[NH+]=C(\N)S.[Br-]   energy change -19.8 kcal/mol
  CSC(N)(Br)OC(N)=S   energy change -18.6 kcal/mol

CN1C2=C[C@@H](F)C=C[C@]21C
  C=NC1=CC(F)CC=C1C   energy change -43.9 kcal/mol

FC1=COOCC1
  C=C(F)C=O.C=O   energy change -36.3 kcal/mol